[R]CCl with N,N-dimethylvinylamine: computed barriers for 8 substituents R (gas phase, electronic energies; relative to separate molecules; closed-shell steps only; lowest routes found; ±0.03 eV)

R = trimethylsilyl: C=CN(C)C.C[Si](C)(C)CCl → CN(C)C(Cl)CC[Si](C)(C)C

| R | barrier relative to R = H (eV) | reaction energy (eV) |
|---|---|---|
| H | 0.00 | -1.20 |
| chloromethyl | 0.10 | -1.18 |
| bromo | 0.14 | -1.39 |
| 2-thienyl | 0.41 | -1.26 |
| hydroxy | 0.52 | -1.16 |
| carbamoyl | 0.71 | -1.20 |
| fluoro | 0.78 | -1.25 |
| trimethylsilyl | 0.93 | -1.14 |
(R = H: 1.54 eV)